Easiest reactions found, calculated (gas phase, no zero-point energy; relative to separate molecules; products apart, ions in contact; closed-shell steps only)

reaction, barrier, reaction energy (kcal/mol)
CN/C(C)=N/N.CON1CC1C -> CNC(C)CN(OC)/C(C)=N/N | 59 ± 1 | -23 ± 1
CC=C=C1CON1 -> C=O.CC=C=C=N | 28 ± 2 | -24 ± 1
C=C=C1NC1(C)CC -> C=C1[C@@H]2N1[C@]2(C)CC | 66 ± 1 | 0 ± 1
C/C=C(/C#CCN)CC -> CCC(=C=C=CN)CC | 67 ± 1 | 4 ± 1
C/C=C(/C#CCN)CC -> CCC(=C=C1CN1)CC | 78 ± 1 | 23 ± 1
C/C=C(/C#CCN)CC -> CCC1(C#CCN)CC1 | 80 ± 2 | 10 ± 1
C/C=C(/C#CCN)CC -> C#C/C(=C/C)CC.C=N | 81 ± 1 | 25 ± 1
C/C=C(/C#CCN)CC -> C.C=CC(=C)C#CCN | 82 ± 2 | 19 ± 1
C/C=C(/C#CCN)CC -> CC[C@@H]1C#CCN[C@H]1C | 94 ± 1 | 30 ± 1
C=C(C)N([O-])N(C)[S+]=O.O=CC1=CCC1 -> CC1=[N+]([O-])N(C)S(=O)C(C2=CCC2)OC1 | 17 ± 2 | -23 ± 2
C=C(C)N([O-])N(C)[S+]=O.O=CC1=CCC1 -> C/C(CC1CC/C1=C/[O-])=[N+](\[O-])N(C)[S+]=O | 20 ± 2 | -6 ± 2
C=C=C=C=NO -> C=C=CC#[N+][O-] | 56 ± 1 | -13 ± 1
C=C=C=C=NO -> C=C=C=CN=O | 59 ± 1 | 2 ± 1
C/C(CF)=C1\CC=CC1S -> C/C(=C\F)C1=CC=CC1.S | 45 ± 1 | 12 ± 1
C/C(CF)=C1\CC=CC1S -> CC(CF)=C1C=CC=C1.S | 48 ± 1 | 12 ± 1
C/C(CF)=C1\CC=CC1S -> C/C(=C\C/C=C\C=S)CF | 74 ± 1 | 15 ± 1
C/C(CF)=C1\CC=CC1S -> C=C(CF)[C@@]12CC[C@@H]1[C@@H]2S | 78 ± 1 | 29 ± 1
C/C(CF)=C1\CC=CC1S -> C/C(=C\F)[C@@]12C[C@@H]1C[C@@H]2S | 80 ± 1 | 26 ± 1
CC1=CN1[SiH3].OC1(Br)C=CO1 -> CC1=C[NH+]1[SiH3].O=C1C=CO1.[Br-] | -9 ± 1 | -31 ± 1